Computed reactions and barriers (gas phase, electronic energies; products apart; closed-shell steps only; machine-learned potential)

C1SC[S:2][CH:1]1[CH2:3][F:4]>>C1SC[S:2][CH2:3][CH:1]1[F:4]
broken C1–S2, C3–F4; formed C1–F4, S2–C3
Ea = 264 ± 2 kJ/mol, ΔE -8 ± 2 kJ/mol

C1SC[CH:1]([CH2:2][F:3])S1>>C1SC[C:1](=[CH2:2])S1.[FH:3]
broken C1–H4, C2–F3; formed F3–H4
Ea = 284 ± 2 kJ/mol, ΔE 50 ± 2 kJ/mol

FCC1C[S:2][CH2:1]S1>>FCC(C[S-:2])[S+]=[CH2:1]
broken C1–S2
Ea = 300 ± 9 kJ/mol, ΔE 278 ± 9 kJ/mol

FCC1[CH2:3][S:2][CH2:1][S:4]1>>FCC1[CH2:3][S:4]1.[CH2:1]=[S:2]
broken C1–S4, S2–C3; formed C3–S4
Ea = 318 ± 9 kJ/mol, ΔE 180 ± 2 kJ/mol

FC[CH:3]1SC[S:1][CH2:2]1>>FC[C:3](SC[SH:1])=[CH2:2]
broken S1–C2, C3–H4; formed S1–H4
Ea = 324 ± 2 kJ/mol, ΔE 92 ± 2 kJ/mol

FC[CH:2]1[CH2:1]SC[S:3]1>>FC/[CH:2]=[CH:1]\SC[SH:3]
broken C1–H4, C2–S3; formed S3–H4
Ea = 326 ± 2 kJ/mol, ΔE 89 ± 2 kJ/mol

---

CC[C@@](C)(F)[C@@H:1](C)[O:2][Br:3]>>CCC(C)(F)[C:1](C)=[O:2].[BrH:3]
broken C1–H4, O2–Br3; formed Br3–H4
Ea = 182 ± 9 kJ/mol, ΔE -121 ± 3 kJ/mol

---

CN(N)CC(O)C(=[CH2:1])[NH2:2]>>CN(N)CC(O)C([CH3:1])=[NH:2]
broken N2–H3; formed C1–H3
Ea = 281 ± 3 kJ/mol, ΔE -17 ± 3 kJ/mol

C=C(N)C(O)C[N:1]([CH3:2])[NH2:3]>>C=C(N)C(O)C[N:1]=[CH2:2].[NH3:3]
broken N1–N3, C2–H4; formed N3–H4
Ea = 297 ± 9 kJ/mol, ΔE -39 ± 3 kJ/mol

C=C([NH2:1])[CH:2](O)CN(C)N>>C=C([NH3+:1])[C-:2](O)CN(C)N
broken C2–H3; formed N1–H3
Ea = 335 ± 3 kJ/mol, ΔE 256 ± 3 kJ/mol

NN(CC(O)[C:2](N)=[CH2:1])[CH3:3]>>NN1C[C@H](O)[C@@:2](N)([CH3:1])[CH2:3]1
broken C3–H4; formed C1–H4, C2–C3
Ea = 376 ± 3 kJ/mol, ΔE -61 ± 3 kJ/mol

C=C(N)[CH:1]([OH:2])[CH2:3]N(C)N>>C=C(N)[CH:1]=[O:2].CN(N)[CH3:3]
broken C1–C3, O2–H4; formed C3–H4
Ea = 395 ± 3 kJ/mol, ΔE 56 ± 3 kJ/mol